Lowest calculated barriers found (gas phase, no zero-point energy; relative to the pair in contact; products in contact)

C[O-].ClCCc1ccncc1

| product | reaction energy (kcal/mol) | barrier (kcal/mol) |
|---|---|---|
| COCCc1ccncc1.[Cl-] | -41.1 ± 0.8 | 6.4 ± 0.8 |

C#CCCCl.C[O-]

| product | reaction energy (kcal/mol) | barrier (kcal/mol) |
|---|---|---|
| C#CC=C.CO.[Cl-] | -45.4 ± 0.5 | 1.1 ± 0.5 |

C#CC(C)Cl.C[O-]

| product | reaction energy (kcal/mol) | barrier (kcal/mol) |
|---|---|---|
| CO.[CH-]=C=C(C)Cl | -3.7 ± 0.5 | 0.6 ± 0.5 |
| C#CC(C)OC.[Cl-] | -45.8 ± 0.5 | 5.8 ± 0.5 |
| [CH-]=C(OC)C(C)Cl | -8.0 ± 0.5 | 6.2 ± 0.5 |

CC(C)C(C)Cl.C[O-]

| product | reaction energy (kcal/mol) | barrier (kcal/mol) |
|---|---|---|
| C=CC(C)C.CO.[Cl-] | -30.0 ± 0.6 | 8.1 ± 0.6 |
| COC(C)C(C)C.[Cl-] | -39.8 ± 0.6 | 8.8 ± 0.6 |
| CC=C(C)C.CO.[Cl-] | -37.9 ± 0.6 | 18.2 ± 0.6 |
| C=CC.CCCl.C[O-] | +21.0 ± 0.6 | 55.4 ± 0.6 |

CC(Cl)c1ccc(Cl)cc1.C[O-]

| product | reaction energy (kcal/mol) | barrier (kcal/mol) |
|---|---|---|
| CO.C[C-](Cl)c1ccc(Cl)cc1 | -0.5 ± 0.8 | 6.9 ± 0.8 |
| CC(Cl)c1[c-]cc(Cl)cc1.CO | +6.4 ± 0.8 | 6.9 ± 0.8 |
| C=Cc1ccc(Cl)cc1.CO.[Cl-] | -31.2 ± 0.8 | 9.9 ± 0.8 |
| CC(Cl)c1c[c-]c(Cl)cc1.CO | +7.3 ± 0.8 | 10.4 ± 0.8 |
| COC(C)c1ccc(Cl)cc1.[Cl-] | -43.0 ± 0.8 | 13.6 ± 0.8 |

C[O-].FC(F)(F)CCCl

| product | reaction energy (kcal/mol) | barrier (kcal/mol) |
|---|---|---|
| C=CC(F)(F)F.CO.[Cl-] | -37.5 ± 0.6 | 0.3 ± 0.6 |
| COCCC(F)(F)F.[Cl-] | -43.1 ± 0.6 | 6.2 ± 0.6 |
| COC(F)(F)CCCl.[F-] | -17.7 ± 0.6 | 29.8 ± 0.7 |

CC(Cl)C(C)(C)C.C[O-]

| product | reaction energy (kcal/mol) | barrier (kcal/mol) |
|---|---|---|
| COC(C)C(C)(C)C.[Cl-] | -43.0 ± 0.6 | 12.8 ± 0.6 |

C[O-].ClCCc1ccc(Cl)cc1

| product | reaction energy (kcal/mol) | barrier (kcal/mol) |
|---|---|---|
| COCCc1ccc(Cl)cc1.[Cl-] | -41.6 ± 0.8 | 5.9 ± 0.9 |
| C=Cc1ccc(Cl)cc1.CO.[Cl-] | -40.1 ± 0.8 | 10.8 ± 0.8 |
| CO.ClCCc1[c-]cc(Cl)cc1 | +12.3 ± 0.8 | 12.9 ± 0.8 |
| CO.ClCCc1c[c-]c(Cl)cc1 | +11.4 ± 0.8 | 13.7 ± 0.8 |
| COC1(CCCl)C=C[C-](Cl)C=C1 | +7.2 ± 0.8 | 17.8 ± 0.8 |

C[O-].FCCCCl

| product | reaction energy (kcal/mol) | barrier (kcal/mol) |
|---|---|---|
| COCCCF.[Cl-] | -43.7 ± 0.5 | 5.2 ± 0.5 |

C=[O+]C.FC(F)(F)OCCCl

| product | reaction energy (kcal/mol) | barrier (kcal/mol) |
|---|---|---|
| COCF.FC(F)=[O+]CCCl | +13.1 ± 0.8 | 20.1 ± 0.8 |
| C=O.CF.FC(F)=[O+]CCCl | +27.9 ± 0.8 | 63.1 ± 0.8 |

C=[O+]C.CCCl

| product | reaction energy (kcal/mol) | barrier (kcal/mol) |
|---|---|---|
| CC[O+](C)CCl | -5.7 ± 0.4 | 30.6 ± 0.4 |
| C[OH+]CC(C)Cl | -16.6 ± 0.4 | 56.0 ± 0.4 |
| C/[O+]=C\CCCl.[H][H] | +17.6 ± 0.5 | 58.4 ± 0.4 |

C=[O+]C.ClCCC1CC1

| product | reaction energy (kcal/mol) | barrier (kcal/mol) |
|---|---|---|
| C[OH+]CC(CCl)C1CC1 | -22.6 ± 0.6 | 47.3 ± 0.6 |
| C.C=O.ClC[CH+]C1CC1 | +3.1 ± 0.6 | 58.3 ± 0.6 |